Computed activation energies (gas phase, no zero-point energy; relative to separate molecules)

O=COC1CN1.S=C=CC1CS1
→ O=CO[C@H]1N[C@H]1/C(S)=C/[C@H]1CS1: activation energy 229 ± 4 kJ/mol

C[C@]1(C2=CC2)CN[C@]1(N)CF
→ CC(CNC(=N)CF)=C1CC1: activation energy 128 ± 4 kJ/mol
→ C=NC(N)(CF)C(C)=C1CC1: activation energy 260 ± 9 kJ/mol